Isomers by computed energy, kcal/mol (gas phase, electronic energies; best shapes found; machine-learned potential)

| isomer | energy |
|---|---|
| CC1(O)CNCN=C1F | 0.0 |
| CC(=O)CNC/N=C/F | 12.5 ± 0.6 |
| C[C@@]12CNCN[C@]1(F)O2 | 13.0 ± 0.6 |
| CNC/N=C(/F)C(C)=O | 14.5 ± 0.6 |
| C=N[C@@H](F)[C@@](C)(O)C=N | 16.0 ± 0.6 |

| isomer | energy |
|---|---|
| BO/C=C1\NC=C(C(F)S)O1 | 0.0 |
| N/C=C1\OC2[C]O[BH2-][S+]2C1F | 36.0 ± 0.8 |
| BOC#CO/C(=C\N)C(F)S | 52.7 ± 0.8 |

| isomer | energy |
|---|---|
| C=C/C(=C\C(=C)N)CN | 0.0 |
| C/C(N)=C1\CC=C1CN | 3.6 ± 0.6 |
| C=CC(=C=C(C)N)CN | 12.1 ± 0.6 |
| CC/C=C(\C#CN)CN | 17.1 ± 0.6 |

| isomer | energy |
|---|---|
| C=[O+]C=C(C)C | 0.0 |
| CC(C)C1=[O+]C1 | 7.5 ± 0.2 |
| C[C+](C)C1CO1 | 9.2 ± 0.2 |
| CC1(C)C2C[O+]21 | 13.8 ± 0.2 |

| isomer | energy |
|---|---|
| O=CC1=CNC1[SiH3] | 0.0 |
| O=C=C1CNC1[SiH3] | 10.5 ± 0.5 |
| O=C[C@@]12CN[C@@H]1[SiH2]2 | 12.6 ± 0.5 |

| isomer | energy |
|---|---|
| C[C@@H]1OC[C@@](C)(O)C1=O | 0.0 |
| CC/C(O)=C(/O)C(C)=O | 1.0 ± 0.4 |
| CC1=C(O)C(C)(O)CO1 | 9.0 ± 0.4 |
| CO/C(C)=C(/O)C(C)=O | 11.4 ± 0.4 |
| C[C@@H]1OC[C@@]2(C)O[C@@]12O | 17.7 ± 0.4 |